Computed reactions and barriers (gas phase, no zero-point energy; reactants and products apart; from a machine-learned potential)

reactant: C[C:1]1=CC=C(N)[CH2:2]1
product: C[CH:1]1C=CC(N)=[CH:2]1
bonds: broken C2-H3; formed C1-H3
reaction energy: 0.07 ± 0.02 eV
barrier: 1.46 ± 0.02 eV

reactant: CC1=CC=[C:1](N)[CH2:2]1
product: CC1=[CH:2][CH:1](N)C=C1
bonds: broken C2-H3; formed C1-H3
reaction energy: 0.30 ± 0.02 eV
barrier: 1.49 ± 0.02 eV

reactant: CC1=CC=C([NH2:1])[CH2:2]1
product: Cc1ccc([NH3+:1])[cH-:2]1
bonds: broken C2-H3; formed N1-H3
reaction energy: 1.70 ± 0.02 eV
barrier: 3.05 ± 0.02 eV

reactant: N[C:2]1=CC=C([CH3:1])C1
product: N[CH:2]1C=CC(=[CH2:1])C1
bonds: broken C1-H3; formed C2-H3
reaction energy: 0.28 ± 0.02 eV
barrier: 3.27 ± 0.02 eV

reactant: CC1=CC=[C:1](N)[CH2:2]1
product: CC(/C=C\[C:1]N)=[CH2:2]
bonds: broken C1-C2
reaction energy: 2.27 ± 0.02 eV
barrier: 3.41 ± 0.02 eV

reactant: C[C:1]1=CC=C([NH2:2])C1
product: C[CH:1]1C=CC(=[NH:2])C1
bonds: broken N2-H3; formed C1-H3
reaction energy: -0.10 ± 0.02 eV
barrier: 3.61 ± 0.02 eV

* * *

reactant: Cc1csc([SH:3])c1.O=C(O)C(=[NH:1])[OH:2]
product: Cc1csc([SH:3])c1.O=C(O)C([NH2:1])=[O:2]
bonds: broken O2-H4, S3-H5; formed N1-H5, H4-S3
reaction energy: -0.71 ± 0.04 eV
barrier: 0.25 ± 0.04 eV

reactant: Cc1cs[c:3](S)[cH:4]1.O=C(O)C(=[NH:1])[OH:2]
product: CC1=CS[C@H:3](S)[C@H:4]1[NH:1]C(C(=O)O)=[O:2]
bonds: broken O2-H5; formed N1-C4, H5-C3
reaction energy: -0.58 ± 0.04 eV
barrier: 1.56 ± 0.04 eV

reactant: C[c:3]1cc(S)s[cH:4]1.OC(C(O)=[O:2])=[NH:1]
product: C[C@@:3]12C=C(S)S[C@@H:4]1[NH:1]C(O)=C(O)[O:2]2
bonds: formed N1-C4, O2-C3
reaction energy: 1.22 ± 0.04 eV
barrier: 2.32 ± 0.04 eV

reactant: C[c:3]1cc(S)s[cH:4]1.OC(C(O)=[O:2])=[NH:1]
product: C[C@@:3]12C=C(S)S[C@@H:4]1[O:2]C(O)=C(O)[NH:1]2
bonds: formed N1-C3, O2-C4
reaction energy: 1.30 ± 0.04 eV
barrier: 2.51 ± 0.04 eV

* * *

reactant: C([NH2:1])(=[S:2])[N:3]=[O:4]
product: C1(=[NH:1])[S:2][N:3]1[OH:4]
bonds: broken N1-H5; formed S2-N3, O4-H5
reaction energy: 0.91 ± 0.02 eV
barrier: 1.43 ± 0.09 eV

reactant: O=NC([NH2:1])=[S:2]
product: O=NC(=[NH:1])[SH:2]
bonds: broken N1-H3; formed S2-H3
reaction energy: 0.41 ± 0.02 eV
barrier: 1.98 ± 0.09 eV

reactant: N(C([NH2:1])=[S:2])=[O:3]
product: N(=C1/[NH:1][S:2]1)/[OH:3]
bonds: broken N1-H4; formed N1-S2, O3-H4
reaction energy: 1.11 ± 0.02 eV
barrier: 2.18 ± 0.09 eV

reactant: O=[N:3][C:2](=S)[NH2:1]
product: [O-][N:3]([NH2:1])[C:2]#[S+]
bonds: broken N1-C2; formed N1-N3
reaction energy: 1.88 ± 0.02 eV
barrier: 3.05 ± 0.02 eV

* * *

reactant: CC1(Br)C([NH2:2])=[CH:1]1.CC[C:3]1=[C:4](F)S1
product: CC[C@H:3]1S[C@:4]1(F)[C@H:1]1C(=[NH:2])[C@@]1(C)Br
bonds: broken N2-H5; formed C1-C4, H5-C3
reaction energy: -2.85 ± 0.04 eV
barrier: 1.39 ± 0.04 eV

* * *

reactant: C=CS/[CH:3]=C\[SH:4].F/[CH:1]=[C:2]1\CC1S
product: C=CS[C@H:3](C=[S:4])[C@@:2]1([CH2:1]F)C[C@@H]1S
bonds: broken S4-H5; formed C1-H5, C2-C3
reaction energy: -1.50 ± 0.04 eV
barrier: 1.18 ± 0.04 eV

* * *

reactant: Cl[C:2]1=C([SH:1])C1.OC1N[CH:3]=[CH:4]O1
product: O[C@@H]1N[C@@H:3]([C@:2]2(Cl)CC2=[S:1])[CH2:4]O1
bonds: broken S1-H5; formed C2-C3, H5-C4
reaction energy: -1.72 ± 0.03 eV
barrier: 0.70 ± 0.04 eV

reactant: Cl[C:2]1=C([SH:1])C1.OC1N[CH:3]=[CH:4]O1
product: O[C@@H]1N[CH2:3][C@H:4]([C@:2]2(Cl)CC2=[S:1])O1
bonds: broken S1-H5; formed C2-C4, H5-C3
reaction energy: -1.75 ± 0.03 eV
barrier: 0.88 ± 0.03 eV

reactant: OC1O[CH:4]=C[NH:3]1.S[C:1]1=[C:2](Cl)C1
product: O[C@H]1O[C@@H:4]([C@@:1]2(S)C[C@@H:2]2Cl)C=[N:3]1
bonds: broken N3-H5; formed C1-C4, C2-H5
reaction energy: -2.42 ± 0.03 eV
barrier: 1.02 ± 0.03 eV

reactant: C1=COC([OH:3])N1.S[C:1]1=[C:2](Cl)C1
product: S[C@@H:1]1C[C@@:2]1(Cl)[O:3][C@@H]1NC=CO1
bonds: broken O3-H4; formed C1-H4, C2-O3
reaction energy: -1.65 ± 0.03 eV
barrier: 2.00 ± 0.03 eV